Computed reactant, transition state and product (gas phase, electronic energies; machine-learned potential, ±0.4 kcal/mol)

C=C(C)COOC(C)=O → C=C(C)C=O.CC(=O)O (loss of acetic acid)

Start (Å)
C 1.84 0.39 -3.27
C 1.58 0.11 -1.82
O 2.06 -0.75 -1.15
O 0.68 1.04 -1.37
O 0.49 0.92 0.05
C -0.59 0.02 0.25
C -0.89 -0.07 1.71
C -2.04 -0.98 2.04
C -0.20 0.60 2.64
H 2.43 -0.43 -3.68
H 0.91 0.48 -3.82
H 2.39 1.32 -3.37
H -0.31 -0.97 -0.13
H -1.46 0.38 -0.30
H -2.21 -1.00 3.11
H -1.83 -2.00 1.70
H -2.95 -0.65 1.55
H -0.46 0.51 3.68
H 0.62 1.25 2.38

Saddle point (Å), 33.6 kcal/mol above the start
C 1.91 0.05 -3.05
C 1.35 0.10 -1.66
O 0.95 -0.92 -1.08
O 1.31 1.27 -1.11
O -0.27 1.55 -0.22
C -0.90 0.44 0.17
C -0.88 0.09 1.62
C -1.75 -1.07 1.99
C -0.10 0.74 2.49
H 2.54 -0.83 -3.14
H 1.08 -0.05 -3.75
H 2.46 0.95 -3.28
H -0.27 -0.41 -0.34
H -1.87 0.33 -0.34
H -1.70 -1.28 3.05
H -1.46 -1.96 1.45
H -2.80 -0.86 1.73
H -0.07 0.46 3.53
H 0.53 1.56 2.16

Product (Å), -60.3 kcal/mol from the start
C 2.56 0.02 -2.58
C 2.01 0.17 -1.19
O 1.01 -0.71 -0.96
O 2.38 0.96 -0.37
O -1.54 1.53 -0.67
C -2.01 0.67 0.03
C -1.38 0.14 1.27
C -2.06 -1.02 1.92
C -0.28 0.74 1.74
H 2.88 -1.00 -2.74
H 1.78 0.24 -3.30
H 3.39 0.71 -2.71
H 0.66 -0.50 -0.09
H -2.98 0.21 -0.24
H -1.55 -1.31 2.84
H -2.08 -1.89 1.25
H -3.09 -0.78 2.17
H 0.21 0.40 2.64
H 0.15 1.58 1.21

Changing bonds at start, saddle and product (Å; atoms numbered as listed): O4–O5 1.44, 1.84, 3.97; C6–H13 1.09, 1.18, 2.92; O3–H13 2.59, 1.51, 0.97


COC1=CN[C@@H](C)C[C@@H]1N → C/C=C\[C@H](N)[C@H](C=N)OC

Start (Å)
C -2.07 -1.68 -2.09
O -1.81 -0.41 -1.53
C -0.68 -0.32 -0.79
C 0.17 -1.32 -0.50
N 1.31 -1.08 0.32
C 1.16 -0.11 1.42
C 2.49 0.60 1.61
C -0.00 0.88 1.22
C -0.39 1.05 -0.24
N -1.55 1.92 -0.35
H -2.99 -1.57 -2.66
H -1.26 -1.98 -2.76
H -2.20 -2.42 -1.31
H 0.03 -2.33 -0.85
H 2.10 -0.82 -0.25
H 0.95 -0.68 2.33
H 2.47 1.21 2.51
H 3.30 -0.12 1.71
H 2.70 1.25 0.76
H 0.26 1.85 1.65
H -0.90 0.54 1.74
H 0.48 1.44 -0.80
H -1.27 2.88 -0.20
H -1.96 1.85 -1.27

Saddle point (Å), 80.5 kcal/mol above the start
C -2.33 -1.55 -1.80
O -1.79 -0.31 -1.38
C -0.63 -0.35 -0.68
C 0.24 -1.49 -0.65
N 1.48 -1.50 -0.28
C 1.10 0.43 1.95
C 2.50 0.77 1.55
C -0.07 0.69 1.23
C -0.11 1.02 -0.27
N -1.07 2.06 -0.55
H -3.26 -1.32 -2.31
H -1.65 -2.06 -2.49
H -2.53 -2.20 -0.95
H -0.23 -2.46 -0.81
H 1.85 -0.56 -0.22
H 0.98 0.02 2.94
H 2.88 1.56 2.20
H 3.18 -0.08 1.66
H 2.58 1.15 0.53
H -0.93 1.11 1.74
H -0.68 -0.42 0.93
H 0.88 1.21 -0.69
H -0.63 2.97 -0.47
H -1.43 1.97 -1.49

Product (Å), 8.3 kcal/mol from the start
C -2.20 -1.55 -1.81
O -1.46 -0.38 -1.54
C -0.76 -0.45 -0.31
C 0.43 -1.38 -0.46
N 0.84 -2.23 0.38
C 1.63 1.02 1.68
C 2.77 0.95 0.71
C 0.32 1.02 1.39
C -0.31 0.97 0.03
N -1.50 1.81 0.05
H -2.68 -1.40 -2.77
H -1.55 -2.43 -1.87
H -2.95 -1.71 -1.04
H 0.97 -1.27 -1.40
H 0.24 -2.23 1.21
H 1.90 1.07 2.72
H 3.45 1.79 0.87
H 3.34 0.04 0.87
H 2.44 0.96 -0.33
H -0.39 1.06 2.21
H -1.42 -0.81 0.48
H 0.41 1.27 -0.73
H -1.24 2.77 0.22
H -1.96 1.76 -0.86

Changing bonds at start, saddle and product (Å; atoms numbered as listed): N5–C6 1.47, 2.97, 3.59; C8–H21 1.09, 1.30, 2.69; C3–H21 2.68, 1.61, 1.10


CS/C(S)=C/F → C[SH+]/C([S-])=C/F ([1,3] hydrogen shift)

Start (Å)
C 1.65 0.42 -0.63
S 0.94 -0.69 0.61
C -0.76 -0.28 0.48
S -1.35 1.32 0.93
C -1.60 -1.22 0.04
F -2.92 -1.02 0.02
H 1.37 1.45 -0.42
H 1.32 0.13 -1.62
H 2.73 0.31 -0.56
H -0.38 1.54 1.83
H -1.29 -2.19 -0.31

Saddle point (Å), 39.9 kcal/mol above the start
C -1.47 0.59 0.57
S -0.52 -0.92 0.35
C 1.06 -0.27 -0.16
S 1.86 0.29 1.26
C 1.36 -0.38 -1.46
F 2.53 0.05 -1.92
H -2.34 0.35 1.17
H -1.77 0.94 -0.41
H -0.82 1.31 1.07
H 0.21 -0.78 1.60
H 0.72 -0.82 -2.21

Product (Å), 33.5 kcal/mol from the start
C -1.41 0.72 0.74
S -0.58 -0.74 0.12
C 1.10 -0.08 -0.25
S 1.83 0.91 0.88
C 1.42 -0.59 -1.45
F 2.61 -0.32 -2.00
H -2.25 0.41 1.36
H -1.76 1.27 -0.13
H -0.66 1.28 1.30
H -0.27 -1.25 1.33
H 0.80 -1.24 -2.05

Changing bonds at start, saddle and product (Å; atoms numbered as listed): S4–H10 1.34, 2.00, 3.04; S2–H10 2.86, 1.46, 1.34